Computed activation energies (electronic energies, gas phase; closed-shell steps only)

reaction, barrier (kcal/mol)
CCP(CC)CCBr -> Br.C=CP(CC)CC | 55.7 ± 0.7
CCP(CC)CCBr -> C.C=P(=CC)CCBr | 94.2 ± 2.1
CCN(CCCC(=O)Cl)PO -> CCN(CCCC=O)P(O)Cl | 38.1 ± 0.8
CCN(CCCC(=O)Cl)PO -> CCN(CCC=C=O)PO.Cl | 43.9 ± 0.8
CCN(CCCC(=O)Cl)PO -> CCN(CC/C=C(/O)Cl)PO | 80.1 ± 0.8
CCN(CCCC(=O)Cl)PO -> C=C.O=C(Cl)CCCNPO | 81.2 ± 0.8
C=C1O[C@H](C)[C@@]1(C#N)N=O -> C=C1OC(C)[N+]([O-])=C1C#N | 36.9 ± 0.7
CCOC(C)(F)/C(C)=N/C -> C=C(OCC)/C(C)=N/C.F | 61.6 ± 0.7
CCOC(C)(F)/C(C)=N/C -> C=N/C(C)=C(\C)OCC.F | 67.2 ± 0.8
CCOC(C)(F)/C(C)=N/C -> C/N=C(\C)C(C)(O)F.C=C | 70.4 ± 0.7